Addition: 10 computed examples (gas phase, no zero-point energy; relative to separate molecules; closed-shell steps only; machine-learned potential)

barrier, reaction energy in kJ/mol
C1=C(C2=CN2)C1.C=C1BC=NO1 → C=C1ON=C[BH-]1C1[NH+]=C1C1=CC1: -4 ± 4, -106 ± 4
N=C(O)C(N)=O.S=CC1CN1 → NC(=O)C(=O)N[C@H](S)[C@H]1CN1: 68 ± 3, -128 ± 3
CS/C=C1/CS1.NC=C=C(N)F → CS[C@H](/C(=C\N)C(=N)F)[C@H]1CS1: 70 ± 4, -249 ± 4
COC1=CC#[PH]1.O=C=C/C=C/Cl → COC1=CC#P1C(Cl)/C=C\C=O: 110 ± 4, -116 ± 4
C=CC(F)N=O.OC/C=C/CF → C[C@H]([C@H](/C=C/F)CO)[C@H](F)N=O: 157 ± 4, -109 ± 4
CN(F)C(N)=O.NC1=C(F)CP1 → CN(F)[C@H](N)O[C@@]1(F)CP=C1N: 186 ± 4, -3 ± 4
N=CC=O.N=CCl → NC(Cl)NC=C=O: 190 ± 2, -39 ± 2
N=CC=O.N=CCl → N=C=COC(N)Cl: 201 ± 2, 23 ± 2
C=CC(C)N=S.CO/C=C\BO → CO[C@H](/C=B/O)[C@H](C)[C@H](C)N=S: 227 ± 9, 17 ± 9
C/C=C(\F)C#N.COC(F)(Cl)Cl → CC(COC(F)(Cl)Cl)C(F)=C=N: 366 ± 4, 28 ± 4